Calculated reaction energies (gas phase, no zero-point energy; products apart; machine-learned potential, ±1.5 kJ/mol)

Reactions of CC(=O)C(C)(C)C=C=O

| product | reaction energy (kJ/mol) | kind |
|---|---|---|
| CC1=CC(=O)OC1(C)C | -118 |  |
| C=C1OC(=O)CC1(C)C | -84 |  |
| CC(=O)[C@]1(C)C[C@H]1C=O | 9 |  |
| C#CO.C=C(C)C(C)=O | 225 |  |
| C=C=O.CC(C)=CC=O | 101 | loss of ketene |